Calculated reactions, lowest barriers found (gas phase, electronic energies; relative to separate molecules; products in contact)

reactant: CC(S)/C=C\O.CCC/C=C/P
product: CCCC[C@@H](P)[C@H](C=O)[C@H](C)S
reaction energy: -111 ± 4 kJ/mol
barrier: 152 ± 4 kJ/mol


reactant: CC[C@@]1(C=N)NN1[C@@H](C)CS
product: CC[C-](C=N)/[NH+]=N/C(C)CS
reaction energy: -16 ± 3 kJ/mol
barrier: 152 ± 3 kJ/mol

reactant: CC[C@@]1(C=N)NN1[C@@H](C)CS
product: CC[C-](C=N)/[NH+]=N\C(C)CS
reaction energy: 22 ± 3 kJ/mol
barrier: 176 ± 9 kJ/mol

reactant: CC[C@@]1(C=N)NN1[C@@H](C)CS
product: CCC1([C-]=N)N[NH+]1C(C)CS
reaction energy: 239 ± 3 kJ/mol
barrier: 251 ± 3 kJ/mol

reactant: CC[C@@]1(C=N)NN1[C@@H](C)CS
product: C/C=N/C(C=N)(CC)NCS
reaction energy: -95 ± 3 kJ/mol
barrier: 270 ± 9 kJ/mol

reactant: CC[C@@]1(C=N)NN1[C@@H](C)CS
product: CCC1(C=N)[NH2+]N1[C-](C)CS
reaction energy: 317 ± 3 kJ/mol
barrier: 320 ± 3 kJ/mol


reactant: [O-]/C=C\CF
product: C1=COC1.[F-]
reaction energy: 160 ± 2 kJ/mol
barrier: 178 ± 2 kJ/mol